Lowest calculated barriers found (gas phase, electronic energies; reactants and products apart; closed-shell steps only; machine-learned potential)

reactant: CC(F)(Cl)C=S
product: C[C@]1(F)S[C@H]1Cl
reaction energy: 7 ± 2 kJ/mol
barrier: 192 ± 2 kJ/mol

reactant: CC(F)(Cl)C=S
product: C/C(F)=C\SCl
reaction energy: 8 ± 2 kJ/mol
barrier: 201 ± 9 kJ/mol

reactant: CC(F)(Cl)C=S
product: C=C(F)C=S.Cl
reaction energy: 70 ± 2 kJ/mol
barrier: 226 ± 2 kJ/mol

reactant: CC(F)(Cl)C=S
product: C[C@]1(Cl)S[C@@H]1F
reaction energy: 5 ± 2 kJ/mol
barrier: 233 ± 2 kJ/mol

reactant: CC(F)(Cl)C=S
product: C=C(Cl)C=S.F
reaction energy: 52 ± 2 kJ/mol
barrier: 269 ± 2 kJ/mol

reactant: CC(F)(Cl)C=S
product: CC(F)=C=S.Cl
reaction energy: 112 ± 2 kJ/mol
barrier: 287 ± 2 kJ/mol

reactant: CC(F)(Cl)C=S
product: CC(Cl)=C=S.F
reaction energy: 73 ± 2 kJ/mol
barrier: 310 ± 2 kJ/mol

reactant: CC(F)(Cl)C=S
product: FC(C=S)CCl
reaction energy: 18 ± 2 kJ/mol
barrier: 338 ± 2 kJ/mol

reactant: C#CC1CC=N1.COC(S)CCl
product: C=C(S[C@H](CCl)OC)[C@H]1CC=N1
reaction energy: -159 ± 4 kJ/mol
barrier: 210 ± 4 kJ/mol

reactant: CN(C)C(O)NC(C)(C)C
product: CN(C)/C=N/C(C)(C)C.O
reaction energy: 15 ± 3 kJ/mol
barrier: 147 ± 3 kJ/mol

reactant: NN1CCC1N=O
product: N=NCC/C=N\O
reaction energy: -110 ± 2 kJ/mol
barrier: 54 ± 2 kJ/mol

reactant: NN1CCC1N=O
product: [NH2+]=NCC/C=N\[O-]
reaction energy: 63 ± 9 kJ/mol
barrier: 129 ± 9 kJ/mol

reactant: NN1CCC1N=O
product: N=NCC/C=N/O
reaction energy: -110 ± 2 kJ/mol
barrier: 146 ± 2 kJ/mol

reactant: NN1CCC1N=O
product: C1CN2NONC12
reaction energy: 21 ± 2 kJ/mol
barrier: 232 ± 9 kJ/mol

reactant: NN1CCC1N=O
product: NN1CC/C1=N\O
reaction energy: -91 ± 2 kJ/mol
barrier: 253 ± 2 kJ/mol

reactant: CCC1(Cl)CC(N)=C1C
product: C=C(N)/C(C)=C(/Cl)CC
reaction energy: -1 ± 3 kJ/mol
barrier: 150 ± 3 kJ/mol

reactant: CCC1(Cl)CC(N)=C1C
product: CC[C@]1(Cl)CC(=N)[C@@H]1C
reaction energy: -2 ± 3 kJ/mol
barrier: 318 ± 3 kJ/mol

reactant: CCC1(Cl)CC(N)=C1C
product: CCC(C)(Cl)C(C)=C=N
reaction energy: 18 ± 3 kJ/mol
barrier: 392 ± 3 kJ/mol

reactant: C=C1O[C@H](C)C[C@H]1C=O
product: C=CCC(C=O)C(C)=O
reaction energy: 16 ± 2 kJ/mol
barrier: 236 ± 2 kJ/mol

reactant: CO[SiH2]N(C)C1CC1=S
product: CO[Si@H]1S[C@H]2C[C@@H]2N1C
reaction energy: -30 ± 3 kJ/mol
barrier: 113 ± 3 kJ/mol

reactant: CO[SiH2]N(C)C1CC1=S
product: CO[SiH2]N(C)[C@]12C[C@H]1S2
reaction energy: 15 ± 3 kJ/mol
barrier: 178 ± 3 kJ/mol

reactant: CO[SiH2]N(C)C1CC1=S
product: CO[SiH2][NH+](C)C1C=C1[S-]
reaction energy: 112 ± 3 kJ/mol
barrier: 219 ± 3 kJ/mol

reactant: CO[SiH2]N(C)C1CC1=S
product: C=N[SiH2]OC.SC1=CC1
reaction energy: 151 ± 3 kJ/mol
barrier: 265 ± 3 kJ/mol

reactant: C[SiH2][C@]1(C=O)NC[C@H]1Br
product: C[SiH-][C@]1(C=O)[NH2+]C[C@H]1Br
reaction energy: 168 ± 3 kJ/mol
barrier: 216 ± 3 kJ/mol

reactant: C[SiH2][C@]1(C=O)NC[C@H]1Br
product: C[Si@H]1NC[C@@H](Br)[C@H]1C=O
reaction energy: -195 ± 3 kJ/mol
barrier: 264 ± 3 kJ/mol

reactant: C[SiH2][C@]1(C=O)NC[C@H]1Br
product: C[SiH2]C1=NCC1Br.[C-]#[O+].[H][H]
reaction energy: 134 ± 3 kJ/mol
barrier: 292 ± 3 kJ/mol